Calculated reactions, lowest barriers found (gas phase, no zero-point energy; reactants and products apart; closed-shell steps only; machine-learned potential)

{
 "reactant": "C=C1[C@@H](C)P(OCO)[C@H]1Cl",
 "reactions_ev": [
  {
   "product": "C=C1[C@@H](C)P(O)[C@H]1Cl.C=O",
   "barrier": 2.22,
   "reaction_energy": 0.62,
   "error": 0.03,
   "type": "loss of formaldehyde"
  },
  {
   "product": "CC1C(CCl)=CP1OCO",
   "barrier": 2.34,
   "reaction_energy": -0.03,
   "error": 0.09,
   "type": "[1,3] shift of a group"
  },
  {
   "product": "C=C1[C@@H](C)[C@H]1P(Cl)OCO",
   "barrier": 2.55,
   "reaction_energy": 0.02,
   "error": 0.03
  },
  {
   "product": "C=C1C(Cl)=PC1C.OCO",
   "barrier": 2.72,
   "reaction_energy": 1.27,
   "error": 0.03
  },
  {
   "product": "C=C1C(C)=PC1Cl.OCO",
   "barrier": 2.76,
   "reaction_energy": 1.24,
   "error": 0.03
  }
 ]
}

{
 "reactant": "Cc1c(O)[nH]c(=S)n1F",
 "reactions_ev": [
  {
   "product": "CC1=NC(F)([S-])[NH+]=C1O",
   "barrier": 0.57,
   "reaction_energy": -1.02,
   "error": 0.03,
   "type": "[1,2] shift of a group"
  },
  {
   "product": "Cc1c(O)nc(S)n1F",
   "barrier": 1.62,
   "reaction_energy": 0.03,
   "error": 0.03,
   "type": "[1,3] hydrogen shift"
  },
  {
   "product": "CC1C(=O)NC(=S)N1F",
   "barrier": 2.64,
   "reaction_energy": -0.96,
   "error": 0.03,
   "type": "[1,3] hydrogen shift"
  }
 ]
}

{
 "reactant": "C/C=N\\C(=O)O.O=C(S)CCS",
 "reactions_ev": [
  {
   "product": "CC(N=C(O)O)SC(=O)CCS",
   "barrier": 0.85,
   "reaction_energy": -0.38,
   "error": 0.04,
   "type": "addition"
  },
  {
   "product": "C[C@@H]1N=C(O)O[C@](S)(CCS)O1",
   "barrier": 1.13,
   "reaction_energy": -0.16,
   "error": 0.04,
   "type": "[4+2] cycloaddition"
  },
  {
   "product": "C/C=N\\SC(=O)CCS.O[C]O",
   "barrier": 4.98,
   "reaction_energy": 2.38,
   "error": 0.09
  }
 ]
}

{
 "reactant": "CC1(Cl)ONC2=C1C=CC2=O",
 "reactions_ev": [
  {
   "product": "CC1=C2C=CC(=O)C2(Cl)NO1",
   "barrier": 0.65,
   "reaction_energy": -0.38,
   "error": 0.03,
   "type": "[1,3] shift of a group"
  },
  {
   "product": "C[C@@]1(Cl)O[C@@]12C=CC(=O)C2=N",
   "barrier": 1.19,
   "reaction_energy": -1.13,
   "error": 0.09,
   "type": "[1,3] shift of a group"
  },
  {
   "product": "CC(=O)C1(Cl)C=CC(=O)C1=N",
   "barrier": 1.2,
   "reaction_energy": -2.13,
   "error": 0.03
  },
  {
   "product": "CC1(Cl)ON=C2C(O)=CC=C21",
   "barrier": 2.42,
   "reaction_energy": -0.24,
   "error": 0.04,
   "type": "[1,7] hydrogen shift"
  },
  {
   "product": "CC1(Cl)ON=C2C(=O)CC=C21",
   "barrier": 3.26,
   "reaction_energy": -0.64,
   "error": 0.03,
   "type": "[1,5] hydrogen shift"
  }
 ]
}

{
 "reactant": "C1C[C@@H]2CC[C@@H]2SN1",
 "reactions_ev": [
  {
   "product": "C=CCCNSC=C",
   "barrier": 2.6,
   "reaction_energy": 0.76,
   "error": 0.09
  },
  {
   "product": "C=C1SNCCC1C",
   "barrier": 4.37,
   "reaction_energy": -0.15,
   "error": 0.09
  },
  {
   "product": "C=NS[C@H]1CC[C@H]1C",
   "barrier": 4.62,
   "reaction_energy": 0.6,
   "error": 0.02
  }
 ]
}

{
 "reactant": "COC1(S)CO1.FCC1CN1",
 "reactions_ev": [
  {
   "product": "CO[C@@](O)(S)CN1C[C@@H]1CF",
   "barrier": 1.73,
   "reaction_energy": -1.63,
   "error": 0.04
  }
 ]
}

{
 "reactant": "CC[C@@]1(Cl)OCS[C@@H](C)O1",
 "reactions_ev": [
  {
   "product": "C/C=C1/OCSC(C)O1.Cl",
   "barrier": 1.34,
   "reaction_energy": 1.11,
   "error": 0.03,
   "type": "loss of hydrogen chloride"
  }
 ]
}

{
 "reactant": "Cl[C@@H]1NCC[C@@H]2C[C@@H]21",
 "reactions_ev": [
  {
   "product": "C1=NCC[C@@H]2C[C@H]12.Cl",
   "barrier": 0.67,
   "reaction_energy": 0.54,
   "error": 0.03,
   "type": "loss of hydrogen chloride"
  },
  {
   "product": "C=C[C@@H]1C[C@@H]1[C@@H](N)Cl",
   "barrier": 3.19,
   "reaction_energy": 0.41,
   "error": 0.03
  },
  {
   "product": "C=C1CCCNC1Cl",
   "barrier": 3.26,
   "reaction_energy": -0.59,
   "error": 0.09
  }
 ]
}